Lowest calculated barriers found (electronic energies, gas phase; relative to separate molecules; machine-learned potential)

reaction, barrier, reaction energy (kcal/mol)
C#N.[N-]=[N+]=CCN -> NCC1C=NN=N1 | 16.1 ± 0.5 | -15.7 ± 0.5
C#N.[N-]=[N+]=CCN -> NCC1N=CN=N1 | 16.8 ± 0.5 | -29.7 ± 0.5
C#N.[N-]=[N+]=CCN -> N#[N+]C(C=[N-])CN | 18.2 ± 0.5 | 12.3 ± 2.1
C#N.[N-]=[N+]=CCN -> [N-]=CN=[N+]=CCN | 37.3 ± 0.6 | 33.1 ± 0.5
C#N.[N-]=[N+]=CCN -> [N-]=[N+]=CCNC=N | 50.9 ± 0.5 | -16.8 ± 0.5